Calculated reactions (gas phase, no zero-point energy; relative to separate molecules; products apart, ions in contact; ±0.8 kcal/mol)

C(=[CH2:3])[OH:4].C[C:1](OC(=O)CCCl)=[O:2] → C[C:1](OC(=O)CCCl)([OH:2])[CH2:3]C=[O:4] (addition): broken O4–H5; formed C1–C3, O2–H5; Ea = 17 kcal/mol   energy change -20 kcal/mol

C[C:3](=O)[O:2]C(CCCl)=[O:1].O[CH:5]=[CH2:4] → C[C:3](=O)[CH:5](O)[CH2:4][O:1]C(CCCl)=[O:2] (two become one): broken O2–C3; formed O1–C4, C3–C5; Ea = 47 kcal/mol   energy change -16 kcal/mol

CC(=O)OC(=O)CN[C:1](C)=[O:2].[N+](#[CH:3])[O-:4] → CC(=O)OC(=O)CN[C:1]1(C)[O:2][CH:3]=N[O:4]1 ([3+2] cycloaddition): formed C1–O4, O2–C3; Ea = 19 kcal/mol   energy change -24 kcal/mol

CC(=O)NCC(=[O:1])[O:2][C:3](C)=O.[N+](#[CH:4])[O-:5] → CC(=O)NCC([OH:1])=[O:2].C[C:3](=O)[O:5][N+]#[C-:4] (exchange): broken O2–C3, C4–H6; formed O1–H6, C3–O5; Ea = 33 kcal/mol   energy change 6 kcal/mol

C[C:1](N)(C1=CC1)[Br:2] → C[C:1](=[NH2+])C1=CC1.[Br-:2] (dissociation): broken C1–Br2; Ea = 17 kcal/mol   energy change 6 kcal/mol

C[C:1](N)(C1=C[CH2:3]1)[Br:2] → C[C:1](N)=C1C=[CH:3]1.[BrH:2] (loss of hydrogen bromide): broken C1–Br2, C3–H4; formed Br2–H4; Ea = 40 kcal/mol   energy change 31 kcal/mol